Easiest reactions found, calculated (electronic energies, gas phase; reactants and products apart)

From C[C@@H]1CO[C@H]1P.N=C(F)N=C=S
  C[C@@H]1CO[C@H]1PN(C=S)C(=N)F   energy change -20 ± 1 kcal/mol; barrier 46 ± 1 kcal/mol  (addition)
  C[C@@H]1CO[C@H]1PN/C(F)=N\C=S   energy change -20 ± 1 kcal/mol; barrier 47 ± 1 kcal/mol  (addition)
  C[C@@H]1CO[C@]1(P)C(=S)/N=C(\N)F   energy change -23 ± 1 kcal/mol; barrier 50 ± 1 kcal/mol  (addition)
  N/C(F)=N\C(=S)C[C@@H]1CO[C@H]1P   energy change -22 ± 1 kcal/mol; barrier 54 ± 1 kcal/mol  (addition)
  C[C@]1(N/C(F)=N\C=S)CO[C@H]1P   energy change -5 ± 1 kcal/mol; barrier 66 ± 1 kcal/mol  (addition)
  F/C(=N/C=S)NC[C@@H]1CO[C@H]1P   energy change -5 ± 1 kcal/mol; barrier 70 ± 1 kcal/mol  (addition)
  C[C@@H]1CO[C@H]1PN[C@H](F)N=C=S   energy change -26 ± 1 kcal/mol; barrier 71 ± 1 kcal/mol  (addition)


From C[C@@H]1CC[C@]1(C)C(=O)Cl
  C=CCC/C(C)=C(\O)Cl   energy change 18 ± 1 kcal/mol; barrier 48 ± 1 kcal/mol
  C/C=C/C/C(C)=C(\O)Cl   energy change 16 ± 1 kcal/mol; barrier 61 ± 1 kcal/mol
  C[C@@H]1CCC(=O)[C@]1(C)Cl   energy change -15 ± 1 kcal/mol; barrier 66 ± 1 kcal/mol
  CC(=C=O)CCC(C)Cl   energy change 9 ± 1 kcal/mol; barrier 74 ± 1 kcal/mol


From O=N[C@@]1(Cl)[C@H]2N[C@]21O
  O/N=C(/Cl)C1N=C1O   energy change -45 ± 1 kcal/mol; barrier 9 ± 1 kcal/mol
  O/N=C(/Cl)C1(O)C=N1   energy change -40 ± 1 kcal/mol; barrier 11 ± 1 kcal/mol
  O=NC1(Cl)[CH-][NH2+]C1=O   energy change 2 ± 1 kcal/mol; barrier 43 ± 1 kcal/mol


From C#CS/C(O)=C(/C=O)CC
  C#CSC(=O)/C(=C\O)CC   energy change -7 ± 1 kcal/mol; barrier 1 ± 1 kcal/mol  ([1,5] hydrogen shift)
  C=C=S.CCC(=C=O)C=O   energy change 5 ± 1 kcal/mol; barrier 39 ± 1 kcal/mol


From C#C[C@@]1(N)OCCC[C@@H]1C
  C=C=C(N)C(C)CCC=O   energy change 3 ± 1 kcal/mol; barrier 47 ± 1 kcal/mol
  C#CC(=N)C(C)CCCO   energy change 9 ± 1 kcal/mol; barrier 56 ± 1 kcal/mol


From C=N[C@@H]1S[C@H]1C.CC1(N)C=C1
  C[C@H]1C=NC[C@H]2[C@@H](S1)[C@]2(C)N   energy change -59 ± 1 kcal/mol; barrier 25 ± 1 kcal/mol
  [CH2-][NH+](NC1(C)C=C1)C1SC1C   energy change 66 ± 1 kcal/mol; barrier 70 ± 1 kcal/mol  (addition)


From C#CC(C)N1OS1.C/N=N/C
  C#CC(C)N=O.C/N=[N+](/C)[S-]   energy change -19 ± 1 kcal/mol; barrier 11 ± 1 kcal/mol
  C=NN(C)C(=C)C(C)N1OS1   energy change -36 ± 1 kcal/mol; barrier 40 ± 1 kcal/mol  (addition)


From C1=C[C@H]2C[C@@H]1N2
  C1=C[C@@H]2N[C@@H]2C1   energy change -24 ± 1 kcal/mol; barrier 31 ± 2 kcal/mol  ([1,3] shift of a group)
  C1=C[C@@H]2C[C@@H]2N1   energy change -24 ± 1 kcal/mol; barrier 34 ± 2 kcal/mol  ([1,3] shift of a group)
  C1[C@H]2C[C@H]3[C@@H]1N23   energy change 3 ± 1 kcal/mol; barrier 77 ± 2 kcal/mol